Isomers, calculated energies in kJ/mol (electronic energies, gas phase; best shapes found; from a machine-learned potential, ±3 kJ/mol)

| isomer | energy |
|---|---|
| C[C@@]1(N)CN=C[C@@H]1CO | 0 |
| C=NCC(CO)C(C)=N | 63 |
| C=NC/C(CO)=C(\C)N | 74 |
| C=C(N)C1(CO)CNC1 | 107 |
| C=NC[C@@]1([C@@H](C)N)CO1 | 137 |
| C/C(N)=C1/CON(C)C1 | 178 |

---

| isomer | energy |
|---|---|
| C/C=C1/O[C@@H](C)C[C@H]1F | 0 |
| C=CCC(F)C(=O)CC | 6 |
| C=CCC(F)/C(O)=C\C | 57 |
| CC#C[C@H](F)C[C@H](C)O | 101 |

---

| isomer | energy |
|---|---|
| C=C1Cc2c[nH]c(=O)nc2N1 | 0 |
| NC1=NC(=O)NC2C=CC=C12 | 56 |
| C#CCc1c[nH]c(=O)nc1N | 117 |
| C#CCc1c[nH]c(=O)[nH]c1=N | 118 |
| C=C1CC12C=NC(=O)N=C2N | 208 |
| C#CCC1C=[NH+]C([O-])=NC1=N | 291 |

---

| isomer | energy |
|---|---|
| C=C/C(OBN)=C(/C)CC | 0 |
| C=C(C)/C(=C\CC)OBN | 12 |
| CCC1CC(C)=C1OBN | 22 |
| C/C=C/[C@@]1(OBN)C[C@@H]1C | 49 |

---

| isomer | energy |
|---|---|
| C=C(NC)C(Cl)CC=O | 0 |
| C=COC/C(=C\Cl)NC | 78 |
| C=CO/C=C(/[CH-]Cl)[NH2+]C | 303 |

---

| isomer | energy |
|---|---|
| NSC(S)C=O | 0 |
| SC1CONS1 | 155 |
| S=CCONS | 228 |
| [S-]C1CON[SH+]1 | 325 |

---

| isomer | energy |
|---|---|
| CC/C(F)=C(\O)CNC=O | 0 |
| CCC(F)C(=O)C/N=C/O | 25 |
| CC/C(F)=C(\O)C/N=C/O | 60 |
| CC[C@@H](F)[C@]1(O)CN1C=O | 84 |

---

| isomer | energy |
|---|---|
| CC1(NCCl)CO1 | 0 |
| CC(C=O)CNCl | 15 |
| C/C(=C/NCl)CO | 56 |
| C=C(CO)CNCl | 73 |
| CC1(CNCl)CO1 | 97 |

---

| isomer | energy |
|---|---|
| O=C(Cl)C1(O)CN1 | 0 |
| O=C(O)CN[C]Cl | 17 |
| OC1(O)CN=C1Cl | 23 |
| O[C@@]12CN[C@]1(Cl)O2 | 119 |

---

| isomer | energy |
|---|---|
| Nc1ccnc(O)n1 | 0 |
| Nc1cc[nH]c(=O)n1 | 2 |
| N=c1cc[nH]c(=O)[nH]1 | 5 |
| Nc1ccnc(=O)[nH]1 | 34 |
| N=C1CC=[NH+]C([O-])=N1 | 178 |